Calculated relative energies of isomers, kcal/mol (gas phase, electronic energies; best shapes found; ±0.6 kcal/mol)

CCC[C@H]1CC[C@@H](O)C[C@@H]1N  0.0
CCC[C@@H](CCC=O)[C@H](C)N  13.6
CCC[C@@H](CC)[C@@H](N)CC=O  14.5

C[C@H]1C(=O)OCC[C@H]1N  0.0
C=C[C@@H](N)[C@@H](C)C(=O)O  5.9
CCOC(=O)C(C)C=N  8.9
CCC(=O)OCCC=N  9.9
C[C@H]1C(=O)N[C@@H]1CCO  13.2
CC1=C(O)OCCC1N  16.2
C[C@@H](C=O)[C@H](N)CC=O  21.4
CC(=C=O)C(N)CCO  31.8
C/C=C(\O)OCCC=N  35.7

N#CC(N)C(N)=S  0.0
N#C/C(N)=C(/N)S  6.4
N#C[C@]1(N)S[C@H]1N  13.9
N=C1C=NSC1N  15.7
N#CC(=N)C(N)S  16.5
N#CC(N)(S)C=N  18.7
N=C=C(N)C(N)=S  18.8

C=C=C1C(=C)CCC1(C)C  0.0
C=C(C#CC)CC=C(C)C  15.2
C=C=C=C(C)CC=C(C)C  25.1
CC1(C)CC#C[C@]2(C)C[C@H]12  44.9